Easiest reactions found, calculated (electronic energies, gas phase; products apart, ions in contact; from a machine-learned potential)

reaction, barrier, reaction energy (kcal/mol)
C[Si@H](N)[C@@](C)(O)S>>CC(=S)[SiH](C)N.O,35 ± 1,11 ± 1
C[Si@H](N)[C@@](C)(O)S>>CC(=O)[SiH](C)N.S,48 ± 1,14 ± 1
CCC1(C)CSC=NN(Cl)C1>>CCC1(C)C[N-]N=C[S+](Cl)C1,36 ± 2,13 ± 1
CCC1(C)CSC=NN(Cl)C1>>CCC1(C)CN=NC=[S+]C1.[Cl-],48 ± 2,45 ± 1
CCC1(C)CSC=NN(Cl)C1>>CCC1(C)CSC=NN1CCl,56 ± 1,-28 ± 1
CCC1(C)CSC=NN(Cl)C1>>CCC1(C)CS[C]NN(Cl)C1,75 ± 1,30 ± 1
CCC1(C)CSC=NN(Cl)C1>>C=NN(Cl)CC(C)(C=S)CC,83 ± 1,17 ± 1